Substitution at carbon: 4 computed examples (electronic energies, gas phase; relative to the pair in contact; products in contact; closed-shell steps only; machine-learned potential, ±3 kJ/mol)

(barrier, reaction energy; kJ/mol)
- C=C(C)CS(=O)(=O)Cl.C=[N+]([O-])[O-] → C=C(C)CO[N+](=C)[O-].O=S([O-])Cl: 71, -72
- C=[N+]([O-])[O-].CCBr → CCC[N+](=O)[O-].[Br-]: 52, -186
- C=[N+]([O-])[O-].CCBr → C=[N+]([O-])OCC.[Br-]: 52, -70
- C=CC(C)=O.C=[N+]([O-])[O-] → C=C[C-]=O.C=[N+]([O-])OC: 447, 309